Computed reactions and their energies (gas phase, electronic energies; reactants and products apart; closed-shell steps only; from a machine-learned potential, ±0.7 kcal/mol)

reactant: CNC12N=C1N2.FC1=C2OC12
product: CN/C(N=C=N)=C1/OC=C1F
reaction energy: -124.7 kcal/mol


reactant: C#CSC(C)F.ClC1=C(Cl)B1
product: CC(F)SC#CB/C(Cl)=C/Cl
reaction energy: -49.2 kcal/mol

reactant: C#CSC(C)F.ClC1=C(Cl)B1
product: CC(F)S/C(=C/Cl)C1=C(Cl)B1
reaction energy: -43.4 kcal/mol


reactant: C=C(C)CCN=N
product: C=NNCC(=C)C
reaction energy: 3.0 kcal/mol

reactant: C=C(C)CCN=N
product: C=C1CCNNC1
reaction energy: -5.9 kcal/mol

reactant: C=C(C)CCN=N
product: CC1CC=NNC1
reaction energy: -20.8 kcal/mol


reactant: CC1(C)[C@H](CF)C=C[C@H]1O
product: C=C1C=CC(O)C1(C)C.F
reaction energy: 6.3 kcal/mol

reactant: CC1(C)[C@H](CF)C=C[C@H]1O
product: CC1(C)C=CC=C1CF.O
reaction energy: 7.7 kcal/mol

reactant: CC1(C)[C@H](CF)C=C[C@H]1O
product: CC1(C)[C@H](CF)C[C@H]2O[C@H]21
reaction energy: 7.2 kcal/mol

reactant: CC1(C)[C@H](CF)C=C[C@H]1O
product: CC1(C)C=CC=C1O.CF
reaction energy: 18.2 kcal/mol

reactant: CC1(C)[C@H](CF)C=C[C@H]1O
product: CC(C)C(/C=C\C=O)CF
reaction energy: 8.3 kcal/mol

reactant: CC1(C)[C@H](CF)C=C[C@H]1O
product: C=CC(CF)C(C)(C)C=O
reaction energy: 9.0 kcal/mol


reactant: C/C=C(\C#COC)OCF
product: C=CC(=C=COC)OCF
reaction energy: -3.2 kcal/mol

reactant: C/C=C(\C#COC)OCF
product: C/C=C(/OCF)C(C)=C=O
reaction energy: -39.9 kcal/mol

reactant: C/C=C(\C#COC)OCF
product: CC=C=C=COC.O=CF
reaction energy: -1.3 kcal/mol


reactant: CC1=C(C=O)C(S)OC=N1
product: CC(=N/C=O)/C(C=O)=C\S
reaction energy: 7.0 kcal/mol

reactant: CC1=C(C=O)C(S)OC=N1
product: CC1=NC(S)OC=C1C=O
reaction energy: 2.3 kcal/mol

reactant: CC1=C(C=O)C(S)OC=N1
product: CC(/N=C\O)=C(\C=O)C=S
reaction energy: 9.7 kcal/mol

reactant: CC1=C(C=O)C(S)OC=N1
product: CC1=NCOC(S)=C1C=O
reaction energy: -1.4 kcal/mol


reactant: C/C=C(/C)NNC
product: C=N.CCC(C)=N
reaction energy: -9.1 kcal/mol


reactant: CN(C=N)C(N)N
product: C/N=C\N.N=CN
reaction energy: 11.8 kcal/mol

reactant: CN(C=N)C(N)N
product: CN(C=N)C=N.N
reaction energy: 5.9 kcal/mol

reactant: CN(C=N)C(N)N
product: C#N.CNC(N)N
reaction energy: 17.1 kcal/mol

reactant: CN(C=N)C(N)N
product: CN/C=N/C(N)N
reaction energy: 0.6 kcal/mol